Calculated relative energies of isomers, eV (gas phase, no zero-point energy; best shapes found; ±0.02 eV)

CC/C(CC=N)=C(\Br)CS < CC[C@@H](CC=N)[C@]1(Br)CS1 < C/C=C1\C[C@@H](N)[C@]1(Br)CS
0.00, 0.04, 0.17

O=C=NC#CCCS < O=CN=C=C1CCS1 < OC1N=C1C1=CCS1 < C1#C/N=C\OSCC1
0.00, 0.42, 1.10, 1.49

C/C=C(\C)[C@@H](F)[C@@H](F)C=O < C/C=C(/C)[C@@H](F)[C@@H](F)C=O < C=C[C@@](C)(C=O)[C@@H](F)CF < C[C@]12CCO[C@H]1[C@H](F)[C@@H]2F < C=C[C@H](C)[C@@H](F)[C@@H](F)C=O < C=C[C@@]1(C)[C@@H](O)[C@H](F)[C@@H]1F
0.00, 0.02, 0.12, 0.13, 0.14, 0.54

CCC(=O)/C=C/CN ≈ CCC(=O)C/C=N/C < CCC(=O)/C=C\CN < C=NCCC(=O)CC < CCC(=O)CC1CN1 < C/C=C(/O)CC1CN1
0.00, 0.00, 0.08, 0.09, 0.49, 1.02